Computed barriers and reaction energies (electronic energies, gas phase; reactants and products apart; closed-shell steps only; machine-learned potential)

N/C=C(/C(CO)=[S:2])[OH:1]>>[NH2+]=C/C(=C(\CO)[SH:2])[O-:1]
broken O1–H3; formed S2–H3
ΔE 20.3 ± 0.6 kcal/mol, Ea = 21.0 ± 0.6 kcal/mol

N/C=C(\O)[C:1](C[OH:3])=[S:2]>>N/C=C(\O)[C:1]1([SH:2])C[O:3]1
broken O3–H4; formed C1–O3, S2–H4
ΔE 26.5 ± 0.6 kcal/mol, Ea = 53.8 ± 0.6 kcal/mol

N/[CH:1]=[C:2](\O)C(=S)C[OH:3]>>N[C@@H:1]1[C@@H:2](O)C(=S)C[O:3]1
broken O3–H4; formed C1–O3, C2–H4
ΔE 6.4 ± 0.6 kcal/mol, Ea = 63.3 ± 0.6 kcal/mol

N/[CH:1]=C(\O)[C:2](=S)[CH2:3][OH:4]>>N[CH2:1]C(O)=[C:2]=S.[CH2:3]=[O:4]
broken C2–C3, O4–H5; formed C1–H5
ΔE 48.5 ± 0.6 kcal/mol, Ea = 73.5 ± 0.6 kcal/mol

OCC(/C(O)=C/[NH2:1])=[S:2]>>OC/C(=C(/O)C=[NH:1])[SH:2]
broken N1–H3; formed S2–H3
ΔE 12.2 ± 0.6 kcal/mol, Ea = 73.5 ± 0.6 kcal/mol

C[C@@:1]12C=N[NH:2][C@@:3](C)(C(=O)C1)[O:4]2>>C/[C:1](=C/N=[NH:2])CC(=O)[C:3](C)=[O:4]
broken C1–O4, N2–C3
ΔE 19.7 ± 0.8 kcal/mol, Ea = 39.1 ± 0.8 kcal/mol

C[C@@]12C=NN[C@@:1]([CH3:2])(C(=O)C1)[O:3]2>>CC1([OH:3])C=NN[C:1](=[CH2:2])C(=O)C1
broken C1–O3, C2–H4; formed O3–H4
ΔE 15.8 ± 0.8 kcal/mol, Ea = 65.6 ± 0.8 kcal/mol

C[C@]12C=N[NH:1][C@:2](C)(C(=O)C1)[O:3]2>>CC1([OH:3])C=N[N:1]=[C:2](C)C(=O)C1
broken N1–H4, C2–O3; formed O3–H4
ΔE 15.0 ± 0.8 kcal/mol, Ea = 68.6 ± 0.8 kcal/mol

C[C@@]12CC(=O)[C@@](C)(O1)[NH:2]N=[CH:1]2>>C[C@@]12CC(=O)[C@@](C)(O1)[N:2]=N[CH2:1]2
broken N2–H3; formed C1–H3
ΔE 6.5 ± 0.8 kcal/mol, Ea = 103.7 ± 2.1 kcal/mol

C/[CH:1]=C1\[NH:2][O:3]1>>C[CH:1]1C(=[O:3])[NH:2]1
broken N2–O3; formed C1–N2
ΔE -44.6 ± 0.3 kcal/mol, Ea = 13.0 ± 2.1 kcal/mol

C/[CH:1]=[C:2]1/O[NH:3]1>>C[C@H:1]1[C@@H:2]2O[N:3]12
broken N3–H4; formed C1–N3, C2–H4
ΔE 11.1 ± 0.4 kcal/mol, Ea = 70.0 ± 0.4 kcal/mol

C=[C:1]([NH:2]C(C)NC)[S:3]C>>C=[C:1]=[N:2]C(C)NC.C[SH:3]
broken C1–S3, N2–H4; formed S3–H4
ΔE 24.8 ± 0.6 kcal/mol, Ea = 63.3 ± 0.6 kcal/mol

N#C[C:1]1=C[S:2][CH2:3]C1>>N#C[C:1]1(C=[S:2])C[CH2:3]1
broken S2–C3; formed C1–C3
ΔE 25.2 ± 0.5 kcal/mol, Ea = 65.2 ± 2.1 kcal/mol

N#CC1=C[S:1][CH2:2][CH2:3]1>>N#C/C(C=[S:1])=[CH:3]/[CH3:2]
broken S1–C2, C3–H4; formed C2–H4
ΔE 17.7 ± 0.5 kcal/mol, Ea = 72.3 ± 0.5 kcal/mol

N#C[C:1]1=C[S:2][CH2:3][CH2:4]1>>N#C[CH:1](C=[S:2])[CH:4]=[CH2:3]
broken S2–C3, C4–H5; formed C1–H5
ΔE 26.9 ± 0.5 kcal/mol, Ea = 78.9 ± 0.6 kcal/mol

C1C[C@@H]([CH:2]=[S:3])C[C@H]1[OH:1]>>C1C[C@@H]2C[C@H]1[O:1][C@H:2]2[SH:3]
broken O1–H4; formed O1–C2, S3–H4
ΔE -5.2 ± 0.6 kcal/mol, Ea = 29.2 ± 0.6 kcal/mol

O[C@H]1CC[C@@H:1](C=[S:2])C1>>OC1CC/[C:1](=C/[SH:2])C1
broken C1–H3; formed S2–H3
ΔE -1.3 ± 0.6 kcal/mol, Ea = 60.7 ± 0.6 kcal/mol

S=C[C@@H]1CC[C@H:2]([OH:1])[CH2:3]1>>S=CC1CC[CH:2]=[CH:3]1.[OH2:1]
broken O1–C2, C3–H4; formed O1–H4
ΔE 12.7 ± 0.6 kcal/mol, Ea = 67.3 ± 0.6 kcal/mol

S=C[C@H]1C[C@@H:2]([OH:1])[CH2:3]C1>>S=CC(C[CH:2]=[O:1])C[CH3:3]
broken O1–H4, C2–C3; formed C3–H4
ΔE 7.7 ± 0.6 kcal/mol, Ea = 85.1 ± 0.6 kcal/mol

S=C[C@@H]1CC[C@H:2]([OH:1])[CH2:3]1>>S=CC(CC[CH:2]=[O:1])[CH3:3]
broken O1–H4, C2–C3; formed C3–H4
ΔE 5.5 ± 0.6 kcal/mol, Ea = 86.6 ± 0.6 kcal/mol

C(=[C:3]1COCC[CH:2]1[NH2:1])=[O:4]>>C(#[C:3]COCC[CH:2]=[NH:1])[OH:4]
broken N1–H5, C2–C3; formed O4–H5
ΔE 43.8 ± 0.6 kcal/mol, Ea = 50.9 ± 0.6 kcal/mol

NC1C[CH2:1][O:2][CH2:3]C1=[C:4]=O>>NC(C[CH:1]=[O:2])C(=[CH2:3])[CH:4]=O
broken C1–H5, O2–C3; formed C4–H5
ΔE -3.5 ± 0.6 kcal/mol, Ea = 63.1 ± 0.6 kcal/mol

O=[C:3]=[C:2]1COCCC1[NH2:1]>>O=[C:3]1[NH:1][C@@H]2CCOC[C@@H:2]21
broken N1–H4; formed N1–C3, C2–H4
ΔE -14.1 ± 0.6 kcal/mol, Ea = 67.4 ± 0.6 kcal/mol

C1CC([NH2:1])C(=[C:2]=[O:3])CO1>>C1CC2C(=[C:2]([OH:3])[NH:1]2)CO1
broken N1–H4; formed N1–C2, O3–H4
ΔE 20.1 ± 0.6 kcal/mol, Ea = 72.9 ± 0.6 kcal/mol

O=C=C1COC[CH2:3][CH:2]1[NH2:1]>>O=C=C1COC[CH:3]=[CH:2]1.[NH3:1]
broken N1–C2, C3–H4; formed N1–H4
ΔE 13.6 ± 0.6 kcal/mol, Ea = 75.7 ± 0.6 kcal/mol

NC1C(=C=O)C[O:3][CH2:2][CH2:1]1>>NC(C(=C=O)C[OH:3])[CH:1]=[CH2:2]
broken C1–H4, C2–O3; formed O3–H4
ΔE 10.3 ± 0.6 kcal/mol, Ea = 79.8 ± 0.7 kcal/mol

C[C@@H]1C[C@@H:2]([NH:1]C)[O:3]C1>>CC(C/[CH:2]=[N:1]/C)C[OH:3]
broken N1–H4, C2–O3; formed O3–H4
ΔE 5.7 ± 0.6 kcal/mol, Ea = 51.5 ± 0.6 kcal/mol

C[C@H]1CO[C@H:2]([NH:1]C)[CH2:3]1>>CC(CO/[CH:2]=[N:1]/C)[CH3:3]
broken N1–H4, C2–C3; formed C3–H4
ΔE 3.4 ± 0.6 kcal/mol, Ea = 89.4 ± 0.6 kcal/mol

C1OP[CH:2]=[CH:1]1.CN/[CH:3]=C(/C)[NH2:4]>>CN[C@@H:3](C(C)=[NH:4])[C@@H:1]1COP[CH2:2]1
broken N4–H5; formed C1–C3, C2–H5
ΔE -25.8 ± 0.8 kcal/mol, Ea = 34.2 ± 0.8 kcal/mol

C1OP[CH:2]=[CH:1]1.C[NH:3]/C=[C:4](/C)N>>C/[N:3]=C\[C@:4](C)(N)[C@@H:1]1COP[CH2:2]1
broken N3–H5; formed C1–C4, C2–H5
ΔE -17.3 ± 0.8 kcal/mol, Ea = 36.6 ± 0.8 kcal/mol

CSCC(CC[CH3:3])/[CH:2]=[CH:1]/C>>CSC[C@@H]1CC[CH2:3][C@H:2]1[CH2:1]C
broken C3–H4; formed C1–H4, C2–C3
ΔE -14.8 ± 0.7 kcal/mol, Ea = 97.9 ± 0.7 kcal/mol

O=S(c1c[nH]c2ccccc12)([CH3:1])=[O:2]>>O=S(c1c[nH]c2ccccc12)(=[CH2:1])[OH:2]
broken C1–H3; formed O2–H3
ΔE 48.0 ± 0.9 kcal/mol, Ea = 63.5 ± 0.9 kcal/mol

C[C+]1C=C[C:3]2(C[C:2]2(C)[CH3:1])[CH:4]=C1>>CC1=C[CH2:4][C:3](C[C:2](C)=[CH2:1])=C[CH+]1
broken C1–H5, C2–C3; formed C4–H5
ΔE 15.1 ± 0.4 kcal/mol, Ea = 32.7 ± 0.5 kcal/mol